Loss of water, calculated (gas phase, electronic energies; products apart; closed-shell steps only)

(barrier, reaction energy; kcal/mol)
OC(S)ONC1C=C1>>O.S=CONC1C=C1  39.9 ± 0.6  4.7 ± 0.6
COC(O)(O)C(C)(Cl)CS>>COC(=O)C(C)(Cl)CS.O  41.8 ± 0.7  -1.7 ± 0.7
C=C(CO)C(C)(O)O>>C=C(CO)C(C)=O.O  44.0 ± 0.3  5.3 ± 0.3
C=C/C(=C\C(N)O)CC>>C=C/C(=C\C=N)CC.O  51.3 ± 0.6  8.4 ± 0.6
CN(/C(=C\N=S)CO)C(N)O>>CN(C=N)/C(=C\N=S)CO.O  54.6 ± 2.1  10.0 ± 2.1
C=N[C@@](C)(F)C[C@@H](N)O>>C=NC(C)(F)CC=N.O  59.9 ± 0.6  13.8 ± 0.6
CN[C@@](O)(C(C)=N)[C@H](C)O>>C/N=C(\C(C)=N)C(C)O.O  60.2 ± 0.7  14.9 ± 0.7
CNC1(C)OCCCN1O>>CNC1(C)N=CCCO1.O  65.6 ± 0.7  -23.6 ± 0.7
C/C=C(/C=C=O)CO>>C=CC(=C)C=C=O.O  69.4 ± 0.3  9.6 ± 0.3
CC1=C2[C@@H](O)C[C@H]2OC1>>CC1=C2C=CC2OC1.O  77.9 ± 0.4  24.4 ± 0.4